Isomers by computed energy, kcal/mol (gas phase, no zero-point energy; best shapes found; from a machine-learned potential, ±0.6 kcal/mol)

O=C/C=C1\CC(=O)S1  0.0
O=C1C=C(/C=C\O)S1  10.7
O=C=CC(=S)CC=O  11.2
O=C/C=C1\C=C(O)S1  23.3